Isomers by computed energy, kcal/mol (gas phase, electronic energies; best shapes found; machine-learned potential, ±0.8 kcal/mol)

isomer,energy
C/C(=C(/N)[O-])c1ccc(C)cc1,0.0
C/C([O-])=C(/N)c1ccc(C)cc1,8.9
CC1=CC2[NH2+]C([O-])=C(C)C2=C[CH-]1,49.5